Calculated start, saddle point and product (electronic energies, gas phase; ±0.6 kcal/mol)

CO/C(Cl)=C(\C)Cl → CC(C)(Cl)C(=O)Cl ([1,3] shift of a group)

Start (Å)
C -1.3 1.4 1.0
O -0.2 0.5 1.1
C 0.7 0.6 0.0
Cl 1.4 2.2 -0.2
C 1.0 -0.5 -0.7
C 0.4 -1.8 -0.5
Cl 2.2 -0.4 -2.0
H -1.9 1.2 1.9
H -1.9 1.1 0.1
H -1.0 2.4 0.9
H -0.1 -2.1 -1.5
H -0.4 -1.8 0.3
H 1.1 -2.5 -0.2

Saddle point (Å), 72.2 kcal/mol above the start
C -1.6 0.6 0.1
O -0.1 1.3 1.3
C 0.8 1.0 0.5
Cl 2.3 1.9 0.8
C 0.8 0.1 -0.5
C 0.4 -1.4 -0.1
Cl 1.9 0.2 -1.8
H -2.1 0.5 1.0
H -1.7 -0.3 -0.5
H -1.6 1.5 -0.4
H -0.3 -1.8 -0.9
H -0.1 -1.4 0.8
H 1.3 -2.0 -0.1

Product (Å), -30.7 kcal/mol from the start
C -1.3 0.3 -0.5
O -0.1 2.0 1.3
C 0.6 1.2 0.8
Cl 2.3 1.1 1.2
C 0.2 0.2 -0.2
C 0.6 -1.2 0.2
Cl 1.0 0.6 -1.8
H -1.9 0.1 0.4
H -1.6 -0.4 -1.3
H -1.6 1.3 -0.8
H 0.2 -1.9 -0.6
H 0.1 -1.5 1.1
H 1.6 -1.3 0.3

Bond lengths, start to saddle to product (Å; atoms in order): C1-O2 1.43, 2.05, 2.75; C1-C5 3.39, 2.49, 1.52


C/C=C(\P)C(C)(F)CC → C=C(CC)/C(P)=C/C.F (loss of hydrogen fluoride)

Start (Å)
C 0.4 -1.0 -3.2
C 0.0 -0.2 -2.0
C 0.0 -0.6 -0.7
P 0.6 -2.3 -0.3
C -0.4 0.4 0.3
C -1.5 -0.2 1.2
F -1.0 1.5 -0.3
C 0.8 0.9 1.1
C 0.4 1.9 2.2
H 0.9 -2.0 -2.9
H -0.4 -1.2 -3.9
H 1.1 -0.4 -3.8
H -0.4 0.8 -2.3
H 1.1 -2.0 1.0
H -0.6 -2.8 0.2
H -1.1 -1.0 1.8
H -2.3 -0.7 0.6
H -1.9 0.5 1.9
H 1.4 1.4 0.4
H 1.3 0.1 1.6
H -0.2 1.4 3.0
H -0.2 2.7 1.8
H 1.3 2.4 2.6

Saddle point (Å), 55.4 kcal/mol above the start
C 0.2 -0.8 -3.2
C -0.0 -0.2 -1.9
C 0.0 -0.7 -0.7
P 0.6 -2.4 -0.5
C -0.2 0.0 0.5
C -1.5 -0.2 1.2
F -1.2 1.8 -0.3
C 0.9 0.8 1.1
C 0.5 1.7 2.3
H 0.7 -1.8 -3.1
H -0.7 -1.0 -3.8
H 0.9 -0.2 -3.8
H -0.4 0.9 -2.0
H 1.2 -2.3 0.8
H -0.6 -2.9 0.1
H -1.5 0.0 2.3
H -2.1 -1.0 0.9
H -1.8 0.9 0.6
H 1.4 1.4 0.3
H 1.6 0.0 1.4
H 0.2 1.1 3.2
H -0.2 2.4 2.0
H 1.4 2.2 2.6

Product (Å), +9.6 kcal/mol from the start
C 0.0 -1.0 -3.2
C -0.3 -0.4 -1.9
C 0.1 -0.8 -0.7
P 1.1 -2.3 -0.5
C -0.3 -0.1 0.6
C -1.6 0.1 0.8
F -1.0 2.8 -0.4
C 0.8 0.4 1.5
C 0.3 1.2 2.6
H 0.5 -2.0 -3.1
H -0.9 -1.2 -3.8
H 0.6 -0.3 -3.8
H -0.9 0.5 -1.9
H 2.3 -1.7 -0.0
H 0.7 -2.7 0.8
H -2.0 0.6 1.7
H -2.4 -0.3 0.2
H -1.1 1.9 -0.1
H 1.5 1.0 0.8
H 1.4 -0.5 1.8
H -0.3 0.7 3.3
H -0.2 2.1 2.3
H 1.2 1.6 3.2

Bond lengths, start to saddle to product (Å; atoms in order): C5-F7 1.41, 2.12, 3.14; C6-H18 1.09, 1.23, 2.13; F7-H18 2.51, 1.40, 0.93